Lowest calculated barriers found (electronic energies, gas phase; products apart; machine-learned potential)

**C=C(Br)[C@H]1S[C@@H](S)C=C[C@@H]1N**
  C=C(Br)C1[SH+]C([S-])C=CC1N   barrier 42.4 ± 0.8 kcal/mol   reaction energy 39.6 ± 0.8 kcal/mol
  C=C(Br)C1SC=CC=C1N.S   barrier 52.5 ± 0.8 kcal/mol   reaction energy 8.0 ± 0.8 kcal/mol
  C/C(Br)=C/SC(S)/C=C\C=N   barrier 52.9 ± 0.8 kcal/mol   reaction energy 11.9 ± 0.8 kcal/mol
  C[C@]1(Br)[C@H]2S[C@@H](S)C=C[C@]21N   barrier 75.0 ± 2.1 kcal/mol   reaction energy 6.5 ± 0.8 kcal/mol
  C=C(Br)[C@H]1S[C@@H](S)C[C@@H]2N[C@@H]21   barrier 80.9 ± 0.8 kcal/mol   reaction energy 11.0 ± 0.8 kcal/mol